Easiest reactions found, calculated (electronic energies, gas phase; reactants and products apart; closed-shell steps only; machine-learned potential)

Start: C/C=C/C1C=CCO1

| product | reaction energy (kcal/mol) | barrier (kcal/mol) |
|---|---|---|
| CC[C@@H]1[C@@H]2C=CO[C@@H]21 | 5.2 ± 0.3 | 48.4 ± 0.3 |
| C[C@@H]1[C@@H]2CO[C@H]3[C@@H]2[C@@H]13 | 14.3 ± 0.3 | 62.5 ± 0.3 |
| C=C[C@@H]1[C@@H]2CCO[C@H]12 | 11.6 ± 0.3 | 64.1 ± 0.3 |
| C=CCC(=O)/C=C/C | -7.5 ± 0.3 | 65.3 ± 2.0 |
| CC=C=C/C=C\CO | 20.3 ± 0.3 | 76.9 ± 0.3 |
| C=C/C=C\C=C/CO | 6.0 ± 0.3 | 79.8 ± 0.4 |
| C=C/C=C\OCC=C | 15.4 ± 0.3 | 96.5 ± 0.3 |

---

Start: BN1OC1(C)C

| product | reaction energy (kcal/mol) | barrier (kcal/mol) |
|---|---|---|
| B=N.CC(C)=O | -41.1 ± 0.4 | 33.7 ± 0.4 |
| BN(O)C(=C)C | -10.4 ± 0.4 | 57.8 ± 0.4 |

---

Start: C/C(F)=C(\CF)C(O)P

| product | reaction energy (kcal/mol) | barrier (kcal/mol) |
|---|---|---|
| CC(F)(P)/C(=C\O)CF | -5.2 ± 0.6 | 44.7 ± 2.1 |
| C/C(F)=C(/C=P)CF.O | 5.5 ± 0.6 | 50.7 ± 0.6 |
| C=C(F)C(=C)C(O)P.F | 11.3 ± 0.6 | 58.3 ± 0.7 |
| C=C=C(CF)C(O)P.F | 27.2 ± 0.6 | 67.6 ± 0.6 |
| C=C(F)/C(=C\P)CF.O | 10.8 ± 0.6 | 76.9 ± 0.6 |
| C/C(F)=C(/C=O)CF.P | 11.6 ± 0.6 | 80.0 ± 0.6 |
| C[C@@H](F)[C@@]1(CF)O[C@@H]1P | 10.4 ± 0.6 | 80.2 ± 0.6 |
| C/C(F)=C\CF.O=CP | 15.8 ± 0.6 | 86.0 ± 0.6 |

---

Start: CC1NC/C(=N/CCl)C1=S

| product | reaction energy (kcal/mol) | barrier (kcal/mol) |
|---|---|---|
| CC1NCC(/N=C/Cl)=C1S | -2.4 ± 0.7 | 25.6 ± 0.7 |
| C=NC1=C(SCl)C(C)NC1 | 2.3 ± 0.7 | 30.2 ± 0.7 |
| C[C@@H]1NC[C@@]2(/N=C/Cl)S[C@@H]12 | -8.2 ± 0.7 | 52.9 ± 0.7 |
| CC1NC=C(NCCl)C1=S | -20.4 ± 0.7 | 69.3 ± 0.7 |
| C=CNCC(=C=S)NCCl | 21.7 ± 0.7 | 77.3 ± 0.8 |

---

Start: CC1PSN1C.CCC(S)SN

| product | reaction energy (kcal/mol) | barrier (kcal/mol) |
|---|---|---|
| CC[C@@H](S)SNP[C@@H](C)N(C)S | -11.7 ± 0.9 | 46.3 ± 0.8 |

---

Start: CCCCSCO[SiH3]

| product | reaction energy (kcal/mol) | barrier (kcal/mol) |
|---|---|---|
| C=O.CCCCS[SiH3] | 26.4 ± 0.6 | 45.2 ± 0.6 |
| CCCC=S.CO[SiH3] | 23.6 ± 0.6 | 69.5 ± 0.6 |
| C=CCC.[SiH3]OCS | 23.9 ± 0.6 | 75.4 ± 0.6 |
| C=S.CCCCO[SiH3] | 26.4 ± 0.6 | 79.5 ± 0.6 |
| CC1CCSC1.O[SiH3] | -6.8 ± 0.6 | 86.8 ± 0.6 |
| C=C.CCSCO[SiH3] | 27.5 ± 0.6 | 96.1 ± 2.1 |

---

Start: C/C=C1\NCC(=C=O)O1

| product | reaction energy (kcal/mol) | barrier (kcal/mol) |
|---|---|---|
| C=C1OC(=N)C(C)C1=O | -39.1 ± 0.6 | 50.4 ± 2.1 |

---

Start: CN(C)C(=O)F.OC=C=S

| product | reaction energy (kcal/mol) | barrier (kcal/mol) |
|---|---|---|
| CN(C)C(O)(F)C(=S)C=O | -10.7 ± 0.7 | 24.8 ± 0.7 |
| C=NC.O=C(F)S/C=C/O | -3.0 ± 0.7 | 27.5 ± 0.7 |
| CN(C)C(O)(F)OC=C=S | 5.4 ± 0.7 | 33.0 ± 0.7 |
| CN(C)C(O)(F)SC#CO | 20.0 ± 0.7 | 37.1 ± 0.7 |
| CN(C)C(=O)OC=C=S.F | -5.8 ± 0.7 | 39.4 ± 0.7 |

---

Start: CC[C@@]1(Cl)[C@@H](N)[C@@]1(F)OC

| product | reaction energy (kcal/mol) | barrier (kcal/mol) |
|---|---|---|
| CC/C(=C(/F)OC)C(N)Cl | -14.7 ± 0.7 | 30.9 ± 0.7 |
| C/C=C(\Cl)C(F)([CH-][NH3+])OC | 39.4 ± 0.7 | 51.2 ± 0.7 |
| CC/C(Cl)=C(/F)C=N.CO | 4.8 ± 0.7 | 58.7 ± 0.7 |
| CCC1=C(N)C1(F)OC.Cl | 23.6 ± 0.7 | 71.7 ± 0.7 |
| CCC1(Cl)C(N)=C1OC.F | 27.0 ± 0.7 | 73.0 ± 0.7 |

---

Start: C=C(C1=CN1)C(C)(F)F

| product | reaction energy (kcal/mol) | barrier (kcal/mol) |
|---|---|---|
| C/C(=C1C=N/1)C(C)(F)F | -21.4 ± 0.6 | 41.3 ± 0.6 |
| C=C(F)C(=C)C1=CN1.F | 20.0 ± 0.6 | 67.9 ± 0.7 |

---

Start: COP(O)C(C)N(C)CO

| product | reaction energy (kcal/mol) | barrier (kcal/mol) |
|---|---|---|
| C=O.CNC(C)P(O)OC | 15.3 ± 0.7 | 41.6 ± 0.7 |
| CC[N+](C)(CO)P([O-])OC | -9.2 ± 0.7 | 65.7 ± 0.7 |
| C=O.CC(PO)N(C)CO | 41.4 ± 0.7 | 74.2 ± 0.7 |

---

Start: C=C(O)C(C)(C)PC

| product | reaction energy (kcal/mol) | barrier (kcal/mol) |
|---|---|---|
| CPC(C)(C)C(C)=O | -12.5 ± 0.6 | 56.3 ± 0.6 |
| CC1(C)CC1=O.CP | 37.6 ± 0.6 | 73.4 ± 0.6 |
| C=C=C(C)C.CPO | 21.4 ± 0.6 | 81.3 ± 2.1 |
| C#CC(C)(C)PC.O | 28.1 ± 0.6 | 82.9 ± 0.6 |